Computed reactions, easiest found (gas phase, no zero-point energy; reactants and products apart; closed-shell steps only; machine-learned potential)

CC(=O)/C=C/c1ccc(C#N)cc1.CS

| product | reaction energy (kcal/mol) | barrier (kcal/mol) |
|---|---|---|
| CSC(C)(O)/C=C/c1ccc(C#N)cc1 | -8 ± 1 | 36 ± 2 |
| CSC(CC(C)=O)c1ccc(C#N)cc1 | -20 ± 1 | 43 ± 2 |

COCNOC.N#CNO

| product | reaction energy (kcal/mol) | barrier (kcal/mol) |
|---|---|---|
| COCN(OC)C(=N)NO | -25 ± 1 | 42 ± 1 |

CS[C@](N)(C(C)C)[C@H](O)C=O

| product | reaction energy (kcal/mol) | barrier (kcal/mol) |
|---|---|---|
| CSC(=N)C(C)C.O/C=C\O | +20 ± 1 | 36 ± 1 |
| CSC(N)C(C)C.O=CC=O | +20 ± 1 | 100 ± 1 |
| CCC.CSC(=N)C(O)C=O | +11 ± 1 | 100 ± 1 |

C=C1CC1=N.CN(C)CS

| product | reaction energy (kcal/mol) | barrier (kcal/mol) |
|---|---|---|
| CN(C)CSCC1CC1=N | -31 ± 1 | 47 ± 1 |

C[Si](C)(C)CC(O)(C#N)c1cccs1

| product | reaction energy (kcal/mol) | barrier (kcal/mol) |
|---|---|---|
| C[Si](C)(C)CC(=O)c1cccs1.[C-]#[NH+] | +21 ± 1 | 54 ± 1 |
| C[Si](C)(C)/C=C(\C#N)c1cccs1.O | +5 ± 1 | 65 ± 1 |

ClCCC1=C2[CH-][NH+]21

| product | reaction energy (kcal/mol) | barrier (kcal/mol) |
|---|---|---|
| N=CC#CCCCl | -93 ± 1 | 9 ± 1 |
| C#CC(=N)CCCl | -94 ± 1 | 10 ± 1 |
| NC=C=C=CCCl | -85 ± 1 | 47 ± 1 |